Easiest reactions found, calculated (gas phase, electronic energies; products apart; closed-shell steps only; machine-learned potential)

{
  "reactant": "N#C[C@@](N)(C[C@@H]1CO1)c1ccc(F)cc1",
  "reactions_ev": [
    {
      "product": "CC(=O)CC(N)(C#N)c1ccc(F)cc1",
      "barrier": 2.85,
      "reaction_energy": -1.29,
      "error": 0.1
    },
    {
      "product": "Fc1ccccc1.N#CC(=N)CC1CO1",
      "barrier": 4.04,
      "reaction_energy": 0.92,
      "error": 0.1
    }
  ]
}